Calculated relative energies of isomers, kcal/mol (gas phase, electronic energies; best shapes found; from a machine-learned potential)

| isomer | energy |
|---|---|
| N=NC([SiH3])S | 0 |
| NN1[SiH2]C1S | 7 ± 1 |
| N[N-][SiH2]C=[SH+] | 17 ± 2 |
| N[NH+]1[SiH2]C1[S-] | 22 ± 1 |